Partners for OB(O)[SiH2]Cl: lowest computed barriers found (gas phase, electronic energies; relative to separate molecules; products apart, ions in contact; closed-shell steps only; ±0.6 kcal/mol)

| partner | products | barrier (kcal/mol) | reaction energy (kcal/mol) |
|---|---|---|---|
| dimethylborane | CB(C)OB(O)[SiH2]Cl.[H][H] | 17.4 | -27.2 |
| aniline | OB(O)Nc1ccccc1.[SiH3]Cl | 21.7 | -27.6 |
| isoprene | CC(C)=CC[SiH](Cl)B(O)O | 32.5 | -32.1 |
| hydrogen sulfide | O.OB(S)[SiH2]Cl | 33.0 | +13.4 |
| pyrrole | OB(O)[C@H]1C=C[C@@H]([SiH2]Cl)N1 | 35.6 | -7.3 |
| phosphine | O.OB(P)[SiH2]Cl | 49.7 | +25.4 |
| trimethylamine | C[NH+](C)C[SiH2]B(O)O.[Cl-] | 61.8 | +2.9 |